Computed reactions, easiest found (gas phase, no zero-point energy; products apart; machine-learned potential)

From N=N[C@H]1C[C@H]1Cl
- ClC1C=NNC1: ΔE = -28.6 ± 0.4 kcal/mol   barrier 38.9 ± 0.4 kcal/mol  ([1,3] shift of a group)
- ClC1CC=NN1: ΔE = -33.8 ± 0.4 kcal/mol   barrier 40.3 ± 2.0 kcal/mol  ([1,3] shift of a group)
- N=N/C=C\CCl: ΔE = -10.7 ± 0.4 kcal/mol   barrier 50.5 ± 2.1 kcal/mol
- N/N=C\C=C/Cl: ΔE = -15.2 ± 0.4 kcal/mol   barrier 53.3 ± 0.4 kcal/mol
- N/N=C1\CC1Cl: ΔE = +7.7 ± 0.4 kcal/mol   barrier 67.8 ± 0.5 kcal/mol  ([1,3] hydrogen shift)
- Cl.N=NC1C=C1: ΔE = +37.3 ± 0.4 kcal/mol   barrier 81.2 ± 0.4 kcal/mol  (loss of hydrogen chloride)
- N=NC1(Cl)CC1: ΔE = -2.1 ± 0.4 kcal/mol   barrier 99.6 ± 0.5 kcal/mol